[1,2] hydrogen shift, calculated barrier and reaction energy (electronic energies, gas phase; closed-shell steps only; machine-learned potential, ±2 kJ/mol)

(barrier, reaction energy; kJ/mol)
C[C@@H](N)[C@@H](N=O)C1=COC1 → CC(N)/C(=[NH+]/[O-])C1=COC1: 173, -61
FC1PN=C(Br)S1 → FC1[P-][NH+]=C(Br)S1: 219, 69
C/C([O-])=C\Cc1ccccc1 → CC(=O)/C=C\C1C=C[CH-]C=C1: 237, 151
COC1=C(OC)N=NCC1 → COC1=C(OC)[N-][NH+]=CC1: 242, 36
O=C(F)C1=CCNS1 → [O-]/C(F)=C1\C=C[NH2+]S1: 307, 159
CC1(C#N)C=NCC1 → CC1(C#N)C=[NH+][CH-]C1: 312, 149